[R]c1cc(N)n[nH]1 ([1,5] hydrogen shift): calculated barriers for 5 substituents R (gas phase, electronic energies; closed-shell steps only; lowest routes found; machine-learned potential, ±0.02 eV)

R = formyl: Nc1cc(C=O)[nH]n1 → NC1=CC(C=O)N=N1

| R | barrier relative to R = H (eV) | reaction energy (eV) |
|---|---|---|
| formyl | +0.19 | +1.35 |
| hydroxy | +0.18 | +1.20 |
| H | 0.00 | +1.06 |
| tert-butyl | -0.02 | +1.08 |
| cyano | +0.18 | +1.27 |
(R = H: 2.23 eV)